Easiest reactions found, calculated (gas phase, electronic energies; products apart; closed-shell steps only)

product, reaction energy, barrier (kcal/mol)

Reactions of C=CC1(N)CNSC1=C=N
C=CC(=N)CNSC=C=N	6.7 ± 0.7	63.8 ± 2.1
C=CC(N)(C=N)C(=S)C=N	-5.3 ± 0.7	67.5 ± 0.7
C=CC1=CNSC1=C=N.N	10.2 ± 0.7	69.0 ± 0.7  (loss of ammonia)

Reactions of C/C(=C/S)C(C)CC(O)=S
C/C(=C/S)C(C)CC(=O)S	-1.3 ± 0.7	29.9 ± 0.7  ([1,3] hydrogen shift)
C=C(O)SC(S)/C(C)=C/C	18.3 ± 0.7	41.7 ± 0.7  ([3,3] sigmatropic shift)
C[C@@H]1C[C@H](O)S[C@@]1(C)C=S	0.0 ± 0.7	48.3 ± 0.7
C[C@@H]1CC(=O)S[C@@]1(C)CS	-20.5 ± 0.7	50.3 ± 0.7
C[C@@H]1CC(=S)O[C@]1(C)CS	-9.7 ± 0.7	57.0 ± 0.7
C=C1[C@H](C)C[C@H](O)S[C@@H]1S	4.0 ± 0.7	60.0 ± 0.7
C/C(=C/S)C(C)/C=C(\O)S	14.9 ± 0.7	60.4 ± 0.7  ([1,3] hydrogen shift)
C.C/C(C=S)=C\CC(O)=S	16.3 ± 0.7	66.3 ± 0.7  (loss of methane)
C[C@@H]1[C@H](C)C=C(O)S[C@@H]1S	-0.2 ± 0.7	69.9 ± 0.7

Reactions of C[SiH2]C(=C\C(C)Cl)/N=C/CN
C[SiH2]C1=N[C@@H](CN)[C@@H]1[C@H](C)Cl	4.6 ± 0.8	37.0 ± 0.8  (ring closure (ring of 4))
C[C@@H](Cl)[C@H]1/C(=N/CCN)[Si@@H]1C	18.1 ± 0.8	53.5 ± 0.8
C[SiH2]/C(=C\[C@@H](C)Cl)N[C@@H]1CN1	14.3 ± 0.8	65.9 ± 0.8
C[SiH2]/C(=N\CCN)[C@@H]1C[C@H]1Cl	13.5 ± 0.8	96.2 ± 0.8

Reactions of C=CC(OCCC)P(C)O
C/C=C/OCCC.CP=O	16.0 ± 0.7	32.0 ± 0.7
C/C=C/P(C)O.CCC=O	0.0 ± 0.7	41.6 ± 0.7
C/C=C/OCCC.C=PO	20.8 ± 0.7	48.1 ± 0.7
C=C/C(OCCC)=P/C.O	28.1 ± 0.7	66.4 ± 0.7  (loss of water)
C=CC.C=CC(O)P(C)O	14.1 ± 0.7	69.8 ± 0.7  (loss of propene)
CCCO[C@@H]1[C@@H](C)CP1O	-4.5 ± 0.7	94.0 ± 0.7